Computed reactions and their energies (gas phase, no zero-point energy; products apart; closed-shell steps only; machine-learned potential, ±3 kJ/mol)

Reactions of CCC(C=N)/C(C)=N/SN

| product | reaction energy (kJ/mol) | kind |
|---|---|---|
| C#N.CC/C=C(\C)NSN | 70 | loss of hydrogen cyanide |
| CCC(C=N)C(C)=N.N=S | 162 |  |
| CC/C(C=N)=C(\C)NSN | 15 | [1,3] hydrogen shift |
| C=C.CC(/C=C/N)=N\SN | 100 | loss of ethylene |
| CC/C(C=N)=C(/C)NSN | 2 | [1,3] hydrogen shift |


Reactions of C=C(N)N(C=C=S)CO

| product | reaction energy (kJ/mol) | kind |
|---|---|---|
| C/C(N)=N/C=C=S.C=O | 16 | loss of formaldehyde |
| C=C(N)N1C=C(S)OC1 | -59 |  |
| C/C(N)=N\C=C=S.C=O | 16 | loss of formaldehyde |
| C=C(N)/N=C/C=S.C=O | 25 | loss of formaldehyde |
| C=C(N)NC=C=S.C=O | 67 | loss of formaldehyde |
| CC(=N)N(C=C=S)CO | -56 | [1,3] hydrogen shift |
| C=C(N)N1COC(=S)C1 | -113 |  |


Reactions of CC[C@@](N)(NCOC)[C@@H](C)O

| product | reaction energy (kJ/mol) | kind |
|---|---|---|
| CC/C(=N/COC)C(C)O.N | 52 | loss of ammonia |


Reactions of COCPO/C(N)=N\O

| product | reaction energy (kJ/mol) | kind |
|---|---|---|
| COC=P.NC(=O)NO | 31 |  |
| COCP1ON=C(N)O1.[H][H] | -6 | loss of hydrogen |
| COCPOC(=N)NO | 9 | [1,3] hydrogen shift |
| COC[P-]O/C(N)=[NH+]/O | 108 | [1,4] hydrogen shift |
| COCPO.N=C=NO | 119 |  |


Reactions of CCC(C)/C(C)=C(/S)Cl

| product | reaction energy (kJ/mol) | kind |
|---|---|---|
| CCC(C)C(C)=C=S.Cl | 70 | loss of hydrogen chloride |


Reactions of CC(=O)C(F)=C(C)C

| product | reaction energy (kJ/mol) | kind |
|---|---|---|
| C=C(C)/C(F)=C(/C)O | 53 | [1,5] hydrogen shift |
| C=C(O)C(F)=C(C)C | 53 | [1,3] hydrogen shift |
| C=C(C)[C@@]1(F)O[C@@H]1C | 85 |  |
| C.C=C(C)C(F)=C=O | 163 | loss of methane |